Isomers, calculated energies in kcal/mol (electronic energies, gas phase; best shapes found)

C[SiH2]C1=C(O)/C(=C/SC)C1  0.0
C=C([SiH2]C)C(O)=C=CSC  7.2 ± 0.7
C[SiH2]/C(C)=C(\O)C#CSC  7.8 ± 0.7
C[SiH2]C1(C)C(=O)/C1=C/SC  13.8 ± 0.7
CSC=C=C(O)C1(C)C[SiH2]1  27.5 ± 0.7

C[C@H]1SCOC[C@@H]1O  0.0
C[C@H](O)[C@H]1COCS1  0.8 ± 0.6
C=C(SCO)C(C)O  13.2 ± 0.6
C=[O+]C[C@@H]([S-])[C@H](C)O  69.8 ± 2.1